Lowest calculated barriers found (gas phase, no zero-point energy; reactants and products apart; closed-shell steps only)

reaction, barrier, reaction energy (kcal/mol)
CC(=O)C1([SiH2]F)CNO1>>C=[NH+]O/C([SiH2]F)=C(\C)[O-]  46 ± 2  +35 ± 1
CC(=O)C1([SiH2]F)CNO1>>C=C(O)C1([SiH2]F)CNO1  69 ± 1  +11 ± 1
CC(=O)C1([SiH2]F)CNO1>>CC(=O)/C(=C\NO)[SiH2]F  91 ± 1  -27 ± 1
C1SP2CN1N=NO2>>C=NCSP=O.N#N  7 ± 1  -75 ± 1
B/C=C(\C)F.O[C@H]1N[C@@H]1Br>>[BH2-]=CC(C)(F)[NH+]1C(O)C1Br  27 ± 1  +18 ± 1
C/C=N/[Si@]1(C)CN[C@H]1O>>C/C=N/[Si](C)(C=O)CN  37 ± 1  -8 ± 1
C/C=N/[Si@]1(C)CN[C@H]1O>>C/C=N/[Si]1(C)C=NC1.O  48 ± 1  +8 ± 1
C/C=N/[Si@]1(C)CN[C@H]1O>>C/C=N/[Si-](C)C/[NH+]=C\O  51 ± 1  +47 ± 1
C/C=N/[Si@]1(C)CN[C@H]1O>>C=CN[Si@]1(C)CN[C@H]1O  66 ± 1  -2 ± 1
C/C=N/[Si@]1(C)CN[C@H]1O>>C/C=N/[Si](C)(C=N)CO  72 ± 2  -4 ± 1